Calculated relative energies of isomers, kcal/mol (gas phase, no zero-point energy; best shapes found)

OCC1CN=CS1 < OC1CN=CSC1 < SCC1CN=CO1 < C1N[C@@H]2O[C@H]1CS2 < CS/C=N\CC=O < [C-]#[N+]CC(O)CS < C=NCSCC=O < [CH2-][SH+]/C=N\CC=O
0.0, 1.2 ± 0.5, 1.9 ± 0.5, 4.1 ± 0.5, 14.1 ± 0.5, 19.7 ± 0.5, 20.7 ± 0.5, 80.8 ± 0.5

C/C=N/C(C)CNC=S < C[C@@H]1CN[C@@H]2SN1[C@H]2C < C[C@@H]1C[NH+]=C[C@H](C)N1[S-] < [CH]NCC(C)[N+](=S)[CH-]C
0.0, 23.2 ± 0.7, 46.4 ± 2.1, 60.0 ± 0.7

C=N/N=C(/[O-])C(=[NH2+])/C=C\O ≈ C=NNC(=O)C(N)=C=CO < C=N/N=C(/O)C(N)=C=CO < C=NN/C(O)=C(\N)C#CO
0.0, 0.0, 12.0 ± 0.7, 29.5 ± 0.7

C/C=C/C(C)C(N)=S < CC/C=C\CC(N)=S < C/C=C/[C@@H]1C[C@]1(N)S
0.0, 1.4 ± 0.6, 25.5 ± 0.6

C[C@H]1CCNC[C@H]([C@H](C)O)C1 < C/C=N/C[C@@H](CCC)[C@H](C)O < C=CNC[C@@H](CCC)[C@H](C)O
0.0, 9.5 ± 0.8, 14.1 ± 0.8

C/N=C/C=N\C=O < C/N=C\C=N/C=O < CN1C=CN=CO1
0.0, 5.7 ± 0.5, 34.7 ± 0.5

CS[C@H]1C=NPC[C@@H](C)C1 < CS[C@@H]1C[C@]2(C)CPN[C@H]12 < CS[C@H]1C[C@@](C)(CP=N)C1 < CS[C@@H]1C[C@](C)(CP)C1=N < CS[C@@H]1CC(C)(C)[C@@H]1N=P
0.0, 1.0 ± 0.7, 16.3 ± 0.7, 20.8 ± 0.7, 25.6 ± 0.7

CCSCC(=O)Cl < CCSC(Cl)C=O < CCSC1(Cl)CO1
0.0, 12.8 ± 0.5, 33.2 ± 0.5

COC(CO)(OC)C(C)=O < COC1(OC)COCC1O < C=C(O)C(CO)(OC)OC
0.0, 3.8 ± 0.4, 7.1 ± 0.4

CC(C)=NC1=CC(=O)N=C1C < C#CC(C)(N=C=O)N=C(C)C < C#CC(=O)/N=C(\C)N=C(C)C < CC1=CC1(N=C=O)N=C(C)C < CC(=C=COC#N)N=C(C)C
0.0, 30.3 ± 0.8, 33.4 ± 0.8, 37.8 ± 0.8, 49.7 ± 0.8